Calculated reaction energies (electronic energies, gas phase; relative to separate molecules; ±2 kJ/mol)

reaction, reaction energy (kJ/mol)
C[C@@]12CCN[C@@H]1O2>>CC1NCCC1=O  -73
C[C@@]12CCN[C@@H]1O2>>CC(=O)C1CCN1  10
C[C@@]12CCN[C@@H]1O2>>CC1(O)C=NCC1  -49
C[C@@]12CCN[C@@H]1O2>>C=C1CCNC1O  -20
C[C@@]12CCN[C@@H]1O2>>CC1=CCNC1O  -40
C[C@@]12CCN[C@@H]1O2>>CC1CCNC1=O  -154
C[C@@]12CCN[C@@H]1O2>>CC1CCN=CO1  -62
C=CC=C.N#C/C=C\O>>C=CCCC(C#N)C=O  -95
C=CC=C.N#C/C=C\O>>C=C[C@@H]1CN=C=C[C@H]1O  112
CBC.CC(=O)/C=C/C#N>>CB(C)C(C#N)CC(C)=O  -147
CBC.CC(=O)/C=C/C#N>>CB(C)/N=C\C=C\C(C)=O  -166
CBC.CC(=O)/C=C/C#N>>CB(C)C(C#N)/C=C(/C)O  -111
CBC.CC(=O)/C=C/C#N>>CBCC(C#N)/C=C(/C)O  -46
CBC.CC(=O)/C=C/C#N>>CB(C)C(C=C=N)C(C)=O  -45